CC(=O)NNC(C)=O with 8 partners: lowest calculated barriers found (gas phase, no zero-point energy; relative to separate molecules; products apart, ions in contact; closed-shell steps only; ±3 kJ/mol)

formic acid: C/C([O-])=N/[NH+]=C(/C)O.O=CO, barrier -4 kJ/mol, ΔE 59 kJ/mol
methylamine: CC(=O)N/N=C(/C)[O-].C[NH3+], barrier 39 kJ/mol, ΔE 16 kJ/mol
hydroxyborane: CC(=O)NNBO.CC=O, barrier 72 kJ/mol, ΔE -71 kJ/mol
phosphaethene: CPO/C(C)=N\NC(C)=O, barrier 123 kJ/mol, ΔE -89 kJ/mol
hydrogen sulfide: CC(=O)NNC(C)(O)S, barrier 130 kJ/mol, ΔE 13 kJ/mol
cyclopentadiene: CC(=O)NN[C@@]1(C)O[C@H]2C=C[C@@H]1C2, barrier 138 kJ/mol, ΔE 24 kJ/mol
methyl vinyl ether: C=C(NNC(C)=O)OC(C)OC, barrier 185 kJ/mol, ΔE 23 kJ/mol
phosphine: CC(=O)NNC(C)(O)P, barrier 208 kJ/mol, ΔE 0 kJ/mol